Calculated reactions (gas phase, no zero-point energy; relative to separate molecules; machine-learned potential, ±2 kJ/mol)

COO.O=C1C=C(CO)C(=O)O1

| product | barrier (kJ/mol) |
|---|---|
| COOC1(O)C=C(CO)C(=O)O1 | 157 |
| COOC1(CO)CC(=O)OC1=O | 182 |
| COO[C@@H]1C(=O)OC(=O)[C@H]1CO | 205 |
| C=O.O=C1OC(O)(O)C=C1CO | 251 |